Loss of hydrogen, calculated barrier and reaction energy (electronic energies, gas phase; products apart; closed-shell steps only)

barrier, reaction energy in kJ/mol
C[SiH](N)/C(=C\O)CS>>C/[Si](N)=C(\C=O)CS.[H][H]  171 ± 2  161 ± 2
OCNCPS>>SP1CNCO1.[H][H]  250 ± 2  -2 ± 2
C/C=C(/O)NC>>C=C/C(O)=N/C.[H][H]  257 ± 2  101 ± 2
CC1(Br)CC=CC1>>CC1(Br)C=CC=C1.[H][H]  284 ± 2  142 ± 2
C/C(O)=C1\CCCN1>>CC(=O)C1=NCCC1.[H][H]  286 ± 2  68 ± 2
CC#CC(O)O>>C=C=C=C(O)O.[H][H]  342 ± 1  171 ± 1
C=NC1OCC1(C)C>>C=N[C-]1[O+]=CC1(C)C.[H][H]  375 ± 2  332 ± 9
CC[SiH](CC)CC>>CC=[Si](CC)CC.[H][H]  376 ± 2  233 ± 2
COC(NO)OC>>COC(=NO)OC.[H][H]  398 ± 2  87 ± 2
C1NN2CSC1C2>>[C]1SC2CNN1C2.[H][H]  429 ± 2  344 ± 2
C1NN2CSC1C2>>C1=NN2CSC1C2.[H][H]  444 ± 2  124 ± 2
CP(C)N>>C=P(C)=N.[H][H]  483 ± 1  233 ± 1